Easiest reactions found, calculated (electronic energies, gas phase; products apart; closed-shell steps only; ±0.4 kcal/mol)

# CC(C)[C@@H](C)[C@@H](C)CO

| product | barrier (kcal/mol) | reaction energy (kcal/mol) | kind |
|---|---|---|---|
| C=C(C)C(C)C(C)C.O | 73.0 | 8.2 | loss of water |
| C=O.CCC(C)C(C)C | 90.0 | 18.0 | loss of formaldehyde |